Computed reactant, transition state and product (gas phase, no zero-point energy; machine-learned potential, ±0.5 kcal/mol)

OCN1[C@@H]2O[C@@H]21 → O=C/C=N/CO

11
reactant, positions in Å
O -0.5 2.0 0.4
C 0.4 1.1 -0.0
N -0.3 -0.0 -0.7
C 0.4 -1.3 -0.5
O -0.8 -2.1 -0.6
C -0.7 -1.1 0.3
H -1.0 2.3 -0.4
H 1.1 1.5 -0.7
H 0.9 0.7 0.9
H 1.4 -1.7 -0.4
H -1.1 -1.0 1.3

11
transition state, 10 kcal/mol above the reactant
O -0.4 1.9 0.7
C 0.5 1.2 -0.1
N -0.2 0.0 -0.7
C 0.4 -1.7 -0.1
O -0.8 -2.2 -0.5
C -0.6 -0.8 0.3
H -1.1 2.3 0.1
H 1.0 1.8 -0.8
H 1.2 0.8 0.7
H 1.4 -2.0 -0.3
H -1.3 -0.7 1.1

11
product, -75 kcal/mol relative to the reactant
O -0.5 1.8 1.0
C 0.6 1.4 0.3
N 0.7 0.1 -0.2
C -0.1 -2.1 -0.6
O -1.0 -2.9 -0.4
C -0.2 -0.7 -0.0
H -1.2 2.0 0.4
H 0.8 2.1 -0.5
H 1.5 1.6 1.0
H 0.8 -2.3 -1.1
H -1.1 -0.5 0.6

Changing bonds at start, saddle and product (Å; atoms numbered as listed): N3–C4 1.49, 1.94, 2.36; O5–C6 1.44, 1.56, 2.37